Computed activation energies (gas phase, no zero-point energy; relative to the pair in contact; machine-learned potential, ±0.6 kcal/mol)

CCS(=O)(=O)Cl.[C-]#N

| product | barrier (kcal/mol) | kind |
|---|---|---|
| C#N.CC=S(=O)([O-])Cl | 8.1 | hydrogen transfer between molecules |
| CCS(=O)(=O)C#N.[Cl-] | 9.2 | substitution at sulfur |
| CCS(=O)[O-].N#CCl | 12.6 | halogen transfer |
| CCC#N.O=S([O-])Cl | 18.5 | substitution at carbon |
| CCS(=O)Cl.N#C[O-] | 38.7 | substitution at oxygen |